Calculated barriers (gas phase, electronic energies)

CC/C(=C/[CH:1](N)[OH:2])[NH:3]P → CCC(/C=[CH:1]/N)=[N:3]\P.[OH2:2] (loss of water): broken C1–O2, N3–H4; formed O2–H4; barrier 28.0 ± 0.7 kcal/mol

CC/C(=C/[CH:1]([NH2:2])[OH:3])NP → CC/C(=C/[CH:1]=[O:3])NP.[NH3:2] (loss of ammonia): broken C1–N2, O3–H4; formed N2–H4; barrier 38.2 ± 0.6 kcal/mol

CC/C(=C/[CH:1]([NH2:2])[OH:3])NP → CC/C(=C/[CH:1]=[NH:2])NP.[OH2:3] (loss of water): broken C1–O3, N2–H4; formed O3–H4; barrier 50.1 ± 0.6 kcal/mol

CC/C(N[PH2:2])=[CH:1]/C(N)O → CC/C(=[NH+]\[PH-:2])[CH2:1]C(N)O ([1,4] hydrogen shift): broken P2–H3; formed C1–H3; barrier 60.8 ± 0.6 kcal/mol

---

C1CC1[O:3][N:2]1C[CH2:1][PH:4]1 → C1CC1[O:3][PH:4][N:2]1C[CH2:1]1 (rearrangement): broken C1–P4, N2–O3; formed C1–N2, O3–P4; barrier 52.1 ± 0.6 kcal/mol

C1CC1[O:4][N:3]1P[CH2:1][CH2:2]1 → C1CC1[O-:4].[PH](=[CH2:1])=[N+:3]=[CH2:2] (fragmentation): broken C1–C2, N3–O4; barrier 66.2 ± 2.1 kcal/mol

---

CC[C@H](CO)[C@:1](C)([NH2:2])[S:3]C → CCC(CO)[C:1](C)=[NH:2].C[SH:3] (loss of methanethiol): broken C1–S3, N2–H4; formed S3–H4; barrier 48.8 ± 0.7 kcal/mol

CC[C@H](CO)[C@:1](SC)([CH3:2])[NH2:3] → CCC(CO)[C:1](SC)=[NH:3].[CH4:2] (loss of methane): broken C1–C2, N3–H4; formed C2–H4; barrier 83.5 ± 2.1 kcal/mol

CC[C@@H:1]([C@](C)(N)SC)[CH2:2][OH:3] → CC[CH2:1]C(C)(N)SC.[CH2:2]=[O:3] (loss of formaldehyde): broken C1–C2, O3–H4; formed C1–H4; barrier 94.9 ± 0.7 kcal/mol

CC[C@@H:1](CO)[C@:2](C)(SC)[NH2:3] → CC[CH2:1]CO.CS[C:2](C)=[NH:3] (fragmentation): broken C1–C2, N3–H4; formed C1–H4; barrier 105.8 ± 0.7 kcal/mol